Isomers, calculated energies in kJ/mol (gas phase, electronic energies; best shapes found; ±1.7 kJ/mol)

CC(=O)CC(=O)OC(C)C  0
CC(C)OC(=O)CCC=O  15
CC(C)OC(=O)/C=C\CO  66
CC(C)OC(=O)CC1CO1  116

CCC(C)OC(=O)CCCl  0
C[C@H]1CC[C@@](O)(CCCl)O1  26
CCC(C)O/C(O)=C/CCl  104

C=C(C)NCC/C(C)=N/C  0
CC(=N)CN(C)C1(C)CC1  36
C/C(N)=C\N(C)C1(C)CC1  56
C=C(N)CN(C)C1(C)CC1  61

C/C=C1/CCCOC1C  0
C/C=C(\CC)CCC=O  4
C=C/C(=C\C)CCCO  47
C=C/C(=C/C)C(C)[OH+][CH2-]  426